Calculated relative energies of isomers, kJ/mol (electronic energies, gas phase; best shapes found; machine-learned potential)

isomer,energy
CC/C(N)=C(/Br)CC=O,0
C=C(Br)C(N)(C=O)CC,29 ± 3
C=C(Br)C(O)C(=N)CC,33 ± 3
CC[C@]1(N)[C@H]2OC[C@]21Br,168 ± 3
C=C(Br)C([NH3+])(C=O)[CH-]C,318 ± 3

isomer,energy
C/C(S)=N/NCBr,0
CC(S)N/N=C/Br,47 ± 2
CC(S)/N=N/CBr,49 ± 2
CC1SN1NCBr,101 ± 2
CC([S-])/[NH+]=N/CBr,141 ± 2
C=N[N-]C(C)[SH+]Br,260 ± 9

isomer,energy
C=CCN1CC1C(N)=O,0
C=C/C=N/C/C=C(\N)O,17 ± 3
C=C/C=N\C/C=C(/N)O,18 ± 3
C=CC/N=C\C=C(\N)O,24 ± 3
C=C1CN2C[C@H]2[C@@]1(N)O,41 ± 3
N[C@H]1OCC=CN2C[C@H]12,86 ± 3
C=CC[NH+]1C/C1=C(\N)[O-],183 ± 3

isomer,energy
CC/C(C)=N/c1ccco1,0
C=C(CC)/N=C1\CC=CO1,49 ± 3
C/C=C\C/N=C1\CC=CO1,73 ± 3
CCC1CN1c1ccco1,87 ± 3
CC[C@H]1CN=C2C=C[C@@H]1O2,178 ± 3
CC[C@H]1[C@H]2N1[C@@]21C=CCO1,202 ± 3